Isomers, calculated energies in kcal/mol (gas phase, electronic energies; best shapes found; ±0.6 kcal/mol)

C=C=C(F)C=C  0.0
C=C=C=C(C)F  4.9
C=C=C1CC1F  18.8
FC1CC#CC1  42.5

CC(=O)CC(=O)/N=C\N  0.0
N/C=N\C(=O)CCC=O  4.1
N/C=N\C(=O)CC1CO1  28.1
N=C/N=C(\O)CC1CO1  35.5

O=C(Br)SC1CCOC1  0.0
O=C(Br)C1(S)CCOC1  4.1
OC(=S)C1(Br)CCOC1  4.9
OC1(Br)COCCC1=S  7.3
O[C@]1(Br)S[C@]12CCOC2  18.8
OC(S)(Br)C1=CCOC1  19.0

CC(=O)CC(=O)/N=C/[SiH3]  0.0
CC(=O)CC(=O)NC=[SiH2]  2.4
C=C(C)OC([SiH3])N=C=O  4.8
CC(=O)/C=C(O)/N=C/[SiH3]  9.5
C=C(O)CC(=O)/N=C/[SiH3]  10.1
C=C1CC(O)(/N=C/[SiH3])O1  26.8